Calculated reaction path (electronic energies, gas phase; from a machine-learned potential, ±0.6 kcal/mol)

C=NC/C=N/C(C)=S → C=NCC1N=C(C)S1 (ring closure (ring of 4))

Start (Å)
C 2.809 0.658 -1.603
N 1.597 0.454 -1.911
C 0.604 1.177 -1.134
C -0.404 0.217 -0.589
N -0.803 0.296 0.613
C -1.819 -0.539 1.068
C -1.448 -1.280 2.316
S -3.283 -0.609 0.355
H 3.116 1.334 -0.801
H 3.585 0.140 -2.156
H 1.030 1.769 -0.319
H 0.075 1.847 -1.818
H -0.790 -0.544 -1.271
H -2.260 -1.924 2.634
H -1.212 -0.561 3.099
H -0.547 -1.869 2.137

Saddle point (Å), 20.6 kcal/mol above the start
C 2.541 1.046 -2.011
N 1.361 0.606 -2.159
C 0.377 1.075 -1.194
C -0.224 -0.099 -0.499
N -0.108 -0.251 0.830
C -1.276 -0.681 1.261
C -1.455 -1.288 2.612
S -2.538 -0.396 0.148
H 2.821 1.743 -1.218
H 3.311 0.719 -2.700
H 0.785 1.770 -0.455
H -0.425 1.573 -1.743
H -0.440 -0.969 -1.112
H -2.452 -1.706 2.713
H -1.321 -0.518 3.370
H -0.706 -2.059 2.781

Product (Å), -1.5 kcal/mol from the start
C 2.357 0.890 -1.483
N 1.284 0.541 -2.062
C 0.047 0.927 -1.406
C -0.588 -0.312 -0.821
N 0.069 -0.796 0.398
C -0.950 -0.645 1.169
C -1.062 -0.950 2.614
S -2.180 0.006 0.080
H 2.371 1.469 -0.556
H 3.306 0.602 -1.918
H 0.197 1.660 -0.605
H -0.624 1.352 -2.154
H -0.700 -1.101 -1.562
H -1.831 -1.702 2.784
H -1.338 -0.056 3.171
H -0.105 -1.322 2.973

Bond lengths, start to saddle to product (Å; atoms in order): C4–S8 3.14, 2.42, 1.86